Calculated barriers (electronic energies, gas phase; from a machine-learned potential, ±2 kJ/mol)

reactant: CC(/N=C/F)[C:1](=[NH:2])[Cl:3]
product: CC(/N=C/F)[C:1]#[N:2].[ClH:3]
bonds: broken C1–Cl3, N2–H4; formed Cl3–H4
barrier: 167 kJ/mol

reactant: C[CH:1](/N=[CH:2]/F)[C:3](Cl)=[NH:4]
product: C/[CH:1]=N\[CH2:2]F.Cl[C:3]#[N:4]
bonds: broken C1–C3, N4–H5; formed C2–H5
barrier: 269 kJ/mol